Easiest reactions found, calculated (gas phase, electronic energies; products apart; machine-learned potential, ±0.6 kcal/mol)

Reactions of CCC(C)C(C)(C)Cl

| product | reaction energy (kcal/mol) | barrier (kcal/mol) |
|---|---|---|
| C=C(C)C(C)CC.Cl | 19.4 | 47.5 |
| CCC(C)=C(C)C.Cl | 19.3 | 49.1 |